Loss of ketene, calculated barrier and reaction energy (electronic energies, gas phase; products apart; closed-shell steps only)

barrier, reaction energy in kJ/mol
C=C(O)SB(C)/C(F)=C\C → C/C=C(/F)B(C)S.C=C=O: 230 ± 3, 42 ± 3
CSCC(C)CC(C)=O → C=C=O.CSCC(C)C: 391 ± 3, 116 ± 3
C=C(O)N=C=C=S → C=C=O.N#CC=S: 117 ± 9, -58 ± 9
CC(=O)N1C=CNC=C1 → C1=CNCC=N1.C=C=O: 356 ± 4, 162 ± 4
CSC(Br)(C#CF)C(C)=O → C=C=O.CSC(Br)=C=CF: 254 ± 3, 38 ± 3
C=C=NC(C)(C)C(C)=O → C=C=O.C=CN=C(C)C: 291 ± 3, 83 ± 3
C=C(OC(C)=O)C(C)CC → C=C(O)C(C)CC.C=C=O: 309 ± 2, 139 ± 2
C#CC(C)OC=C → C=C=CC.C=C=O: 207 ± 1, 7 ± 1